[1,3] shift of a group, calculated (electronic energies, gas phase; closed-shell steps only; machine-learned potential, ±2 kJ/mol)

(reaction energy; kJ/mol)
C[C@@H]1BCC(=O)[C@H]1N → C=C1OB[C@@H](C)[C@@H]1N: -86
C=CC(C#CC)SN → C=CC=C=C(C)SN: -16
N=C1OCNCO1 → O=C1NCNCO1: -92
C=C(OC=S)OC(C)=O → CC(=O)OC(=O)CC=S: -83
O=C=CC(F)(F)F → O=C(F)C=C(F)F: -9
C=CO/C(=C/CC)OC → C=COC(=O)C(C)CC: -162
C[Si](C)(C)C=C=O → C#CO[Si](C)(C)C: +56
C=C(OC)SC#N → COC(=S)CC#N: -80
C[Si](C)(C)C=C=O → CC(=O)C=[Si](C)C: +107
BrC#CC1NOCO1 → BrC1=C=CNOCO1: +27